Calculated barriers (gas phase, electronic energies; relative to the pair in contact; from a machine-learned potential, ±3 kJ/mol)

Fc1ccc([CH2:1][Cl:2])cc1.N#[C-:3] → N#[C:3][CH2:1]c1ccc(F)cc1.[Cl-:2] (substitution at carbon): broken C1-Cl2; formed C1-C3; activation energy 54 kJ/mol

F[c:3]1ccc([CH2:1][Cl:2])cc1.N#[C-:4] → N#[C:4][C:3]1(F)C=CC(=[CH2:1])C=C1.[Cl-:2] (exchange): broken C1-Cl2; formed C3-C4; activation energy 99 kJ/mol

Fc1ccc([CH2:1][Cl:2])[cH:3]c1.N#[C-:4] → N#[C:4][CH:3]1C=C(F)C=CC1=[CH2:1].[Cl-:2] (exchange): broken C1-Cl2; formed C3-C4; activation energy 105 kJ/mol

Fc1ccc(CCl)c[cH:1]1.N#[C-:2] → N#[C:2][CH:1]1C=C(CCl)[CH-]C=C1F (addition): formed C1-C2; activation energy 130 kJ/mol

Fc1cc[c:1](CCl)cc1.N#[C-:2] → N#[C:2][C:1]1(CCl)C=C[C-](F)C=C1 (addition): formed C1-C2; activation energy 142 kJ/mol

[OH3+:3].c1coc([CH2:1][Cl:2])c1 → C1=CC(=[CH2:1])[O+]=C1.[ClH:2].[OH2:3] (loss of hydrogen chloride): broken C1-Cl2, O3-H4; formed Cl2-H4; activation energy 42 kJ/mol

ClCc1c[cH:1][cH:2][o:3]1.[OH3+:4] → ClCC(C=[C:1]=[CH2:2])=[OH+:3].[OH2:4] (exchange): broken C1-H5, C2-O3, O4-H6; formed C2-H5, O3-H6; activation energy 230 kJ/mol

Cl[CH2:1]c1cc[cH:2][o:3]1.[OH3+:4] → Cl/[CH:1]=C1/C=C[CH2:2][OH+:3]1.[OH2:4] (exchange): broken C1-H5, O4-H6; formed C2-H5, O3-H6; activation energy 357 kJ/mol

C[O:2][CH2:1]Cl.O=[N+:3]=[O:4] → C[O:2][N+:3](=O)[O:4][CH2:1]Cl (two become one): broken C1-O2; formed C1-O4, O2-N3; activation energy 136 kJ/mol

C[O:1]CCl.O=[N+:3]=[O:2] → C[O+:1](CCl)[O-:2].[O+]#[N:3] (substitution at oxygen): broken O2-N3; formed O1-O2; activation energy 159 kJ/mol